Isomers, calculated energies in kJ/mol (gas phase, electronic energies; best shapes found; from a machine-learned potential, ±1.8 kJ/mol)

C/C=C/N=O < CC1C=NO1 < C/C=C\N=O
0, 1, 5

C[C@@H]1[SiH2]N[C@@H]1O < C/C=C(/O)N[SiH3] < CC([SiH3])C(=N)O < C/C([SiH3])=C(/N)O
0, 9, 13, 53